Loss of hydrogen sulfide: 6 computed examples (gas phase, electronic energies; products apart; closed-shell steps only; machine-learned potential, ±3 kJ/mol)

barrier, reaction energy in kJ/mol
- CC(C)C(N)CS → CC(C)CC=N.S: 329, 67
- C=C(C)C(=O)C(C)(O)S → C=C(C)C(=O)C(C)=O.S: 201, 46
- C/C(O)=N/C(=C/N)C(S)Br → C/C(O)=N/C(C=N)=C/Br.S: 189, 67
- C#CC(N)(S)CP → C#CC(=N)CP.S: 154, 49
- CO[C@](CCl)(N=C=O)[C@H](O)S → COC(C=O)(CCl)N=C=O.S: 229, 63
- OC(S)(CF)C1=CCC1 → O=C(CF)C1=CCC1.S: 185, 37